Computed reactions, easiest found (gas phase, electronic energies; reactants and products apart; closed-shell steps only)

CC(C)/C=N/O
1. CC(C)/C=[NH+]/[O-]; barrier 238 ± 2 kJ/mol; energy change 51 ± 2 kJ/mol  ([1,2] hydrogen shift)
2. CC(C)C#N.O; barrier 251 ± 2 kJ/mol; energy change -137 ± 2 kJ/mol  (loss of water)
3. CC(C)=CNO; barrier 303 ± 2 kJ/mol; energy change 51 ± 2 kJ/mol  ([1,3] hydrogen shift)
4. CC(C)CN=O; barrier 321 ± 2 kJ/mol; energy change 64 ± 2 kJ/mol  ([1,3] hydrogen shift)

* * *

Br.O=C1C=C(c2ccncc2)C(=O)O1
1. O=C1OC(O)(Br)C=C1c1ccncc1; barrier 80 ± 4 kJ/mol; energy change -1 ± 4 kJ/mol  (addition)
2. O=C1C=C(c2ccncc2)C(O)(Br)O1; barrier 108 ± 4 kJ/mol; energy change -2 ± 4 kJ/mol  (addition)
3. O=C1C/C(=C2/C=CN=CC2Br)C(=O)O1; barrier 144 ± 9 kJ/mol; energy change 39 ± 4 kJ/mol  (addition)
4. O=C1C=C(C2(Br)C=CN=CC2)C(=O)O1; barrier 185 ± 4 kJ/mol; energy change 63 ± 4 kJ/mol  (addition)
5. O=C1C=C(C2=CC=NC(Br)C2)C(=O)O1; barrier 187 ± 4 kJ/mol; energy change 35 ± 4 kJ/mol  (addition)
6. O=C1OC(=O)[C@@H](c2ccncc2)[C@@H]1Br; barrier 199 ± 4 kJ/mol; energy change -39 ± 4 kJ/mol  (addition)